Computed reactions, easiest found (electronic energies, gas phase; products apart; machine-learned potential)

CC(=O)CC(OC(C)=O)C(C)C
* CC(=O)CC=C(C)C.CC(=O)O, Ea = 52.6 ± 0.5 kcal/mol; reaction energy 14.4 ± 0.5 kcal/mol  (loss of acetic acid)
* CC(=O)OC(/C=C(\C)O)C(C)C, Ea = 67.4 ± 0.5 kcal/mol; reaction energy 9.9 ± 0.5 kcal/mol  ([1,3] hydrogen shift)
* C=C(O)OC(CC(C)=O)C(C)C, Ea = 74.1 ± 0.5 kcal/mol; reaction energy 24.6 ± 0.5 kcal/mol  ([1,3] hydrogen shift)
* CC(=O)C[C@H]1O[C@](C)(O)C[C@H]1C, Ea = 87.7 ± 0.5 kcal/mol; reaction energy 6.2 ± 0.5 kcal/mol
* COC(CC(C)=O)C(C)C.[C-]#[O+], Ea = 110.0 ± 0.5 kcal/mol; reaction energy 29.1 ± 0.5 kcal/mol  (loss of carbon monoxide)

* * *

CC(=O)OC(CC(F)(F)F)c1ccc(C)cc1
* CC(=O)OC1C=C(C)C=C/C1=C\CC(F)(F)F, Ea = 54.7 ± 1.2 kcal/mol; reaction energy 28.9 ± 1.2 kcal/mol  ([3,3] sigmatropic shift)